Isomers, calculated energies in kJ/mol (gas phase, electronic energies; best shapes found; ±2 kJ/mol)

| isomer | energy |
|---|---|
| N=C1COCC1N | 0 |
| NC1=C(N)COC1 | 5 |
| COCC(N)=C=N | 123 |
| C=C(N)C(=[NH2+])C[O-] | 190 |

---

| isomer | energy |
|---|---|
| NN1C=COC1(N)F | 0 |
| N=C(F)N(N)/C=C\O | 16 |
| N=C(F)OC/C=N/N | 29 |